Calculated reaction path (gas phase, electronic energies; from a machine-learned potential, ±0.03 eV)

C[C@H](N)[C@@]1(SN)CC1=O → CC(N)C(=S)CC(N)=O

19
reactant, positions in Å
C 0.76 0.73 1.87
C -0.16 -0.27 1.19
N 0.37 -1.62 1.38
C -0.27 0.01 -0.30
S -1.26 1.47 -0.62
N -1.30 1.43 -2.32
C 0.95 -0.32 -1.21
C -0.29 -1.10 -1.26
O -0.91 -1.99 -1.77
H 0.42 1.75 1.73
H 0.81 0.53 2.94
H 1.77 0.64 1.46
H -1.17 -0.15 1.61
H -0.32 -2.31 1.11
H 0.57 -1.77 2.36
H -2.23 1.23 -2.67
H -0.95 2.29 -2.71
H 1.14 0.35 -2.04
H 1.81 -0.75 -0.71

19
transition state, 1.16 eV above the reactant
C 0.75 0.58 2.23
C -0.14 -0.09 1.19
N 0.25 -1.49 1.09
C -0.01 0.53 -0.17
S -0.95 1.85 -0.74
N -1.30 0.71 -2.19
C 0.97 0.12 -1.25
C -0.35 -0.42 -1.65
O -0.77 -1.57 -1.79
H 0.48 1.63 2.34
H 0.64 0.09 3.20
H 1.79 0.51 1.92
H -1.19 0.05 1.49
H -0.34 -1.99 0.43
H 0.15 -1.94 1.99
H -2.24 0.33 -2.15
H -1.09 1.02 -3.14
H 1.44 0.91 -1.82
H 1.64 -0.69 -0.97

19
product, -2.21 eV relative to the reactant
C 0.86 0.73 2.35
C -0.04 0.04 1.32
N 0.43 -1.33 1.13
C -0.02 0.81 0.01
S -0.60 2.33 -0.08
N -1.20 -0.04 -2.95
C 0.50 0.11 -1.22
C -0.67 -0.64 -1.85
O -1.10 -1.68 -1.40
H 0.53 1.75 2.52
H 0.82 0.18 3.29
H 1.89 0.73 2.00
H -1.07 0.10 1.68
H -0.20 -1.84 0.52
H 0.45 -1.81 2.03
H -2.06 -0.41 -3.30
H -0.95 0.91 -3.17
H 0.90 0.85 -1.91
H 1.25 -0.62 -0.94

Bond lengths, start to saddle to product (Å; atoms in order): C4–C8 1.47, 1.79, 2.45; S5–N6 1.70, 1.88, 3.77; N6–C8 2.92, 1.57, 1.35